Calculated reactions (gas phase, no zero-point energy; relative to separate molecules; closed-shell steps only; machine-learned potential)

Start: ClC1C=CCN1.O=C(Cl)N1CN1
  Cl.ClC1C=CC=N1.O=CN1CN1   barrier 1.63 ± 0.04 eV  (loss of hydrogen chloride)
  O[C@@](Cl)([C@H]1C=CN[C@@H]1Cl)N1CN1   barrier 1.72 ± 0.04 eV  (addition)
  ClC1=C[C@@H](O[C@H](Cl)N2CN2)CN1   barrier 1.80 ± 0.04 eV  (addition)

Start: CCC(NO)(OC(C)=S)SC
  CC[C@@]1(SC)NO[C@](C)(S)O1   barrier 1.49 ± 0.04 eV
  CC[C-](OC(C)=S)[SH+]C.N=O   barrier 4.13 ± 0.09 eV

Start: CP/C=C(\C)S
  CPCC(C)=S   barrier 2.37 ± 0.02 eV  ([1,3] hydrogen shift)
  C/P=C/C(C)=S.[H][H]   barrier 2.49 ± 0.02 eV  (loss of hydrogen)
  C/P=C\C(C)S   barrier 3.05 ± 0.03 eV  ([1,3] hydrogen shift)
  C.C=C(S)C=P   barrier 3.18 ± 0.02 eV  (loss of methane)
  CC#CPC.S   barrier 3.39 ± 0.02 eV  (loss of hydrogen sulfide)
  C=C=CPC.S   barrier 3.56 ± 0.02 eV  (loss of hydrogen sulfide)

Start: C[C@@H]1CN[C@@H](O)CO[C@@H]1Cl
  C[C@H](CN)[C@@H](Cl)OCC=O   barrier 1.84 ± 0.03 eV
  C[C@@H]1CN=CCO[C@@H]1Cl.O   barrier 2.53 ± 0.03 eV  (loss of water)

Start: CN1[C@@H](F)C(=O)[C@@H]2C[C@@H]21
  CC1=CN(C)C(F)C1=O   barrier 2.85 ± 0.09 eV
  C=C1CN(C)C(F)C1=O   barrier 2.87 ± 0.09 eV
  CN1[C@H]2[C@@H]3[C@H]2[C@]3(O)[C@@H]1F   barrier 4.96 ± 0.03 eV

Start: CC1=CO/C(=C\S)C2(C)ON12
  CC1=N[C@@]2(C)O[C@@H]1O/C2=C\S   barrier 0.66 ± 0.09 eV  ([1,3] shift of a group)
  CC1=CO/C(=C\S)C(=O)N1C   barrier 1.02 ± 0.09 eV
  CC1=CO/C(=C\S)OC(C)=N1   barrier 1.32 ± 0.09 eV
  CC(=O)/N=C(/C)C1O/C1=C\S   barrier 1.83 ± 0.09 eV
  CC(=C=CS)O/N=C(/C)C=O   barrier 2.59 ± 0.09 eV

Start: C=C[C@@H](F)C(=S)[C@@H](C)C#N
  C/C(C#N)=C1\S[C@@H](C)[C@H]1F   barrier 2.29 ± 0.03 eV
  C/C(C#N)=C1\SCCC1F   barrier 2.50 ± 0.03 eV
  C#C.CC(C#N)/C(S)=C\F   barrier 2.73 ± 0.03 eV  (loss of acetylene)
  C=C/C(F)=C(/S)C(C)C#N   barrier 3.01 ± 0.09 eV
  C=C[C@@H](F)C(=S)[C@]1(C)C=N1   barrier 3.07 ± 0.09 eV
  C=C=CC(=S)C(C)C#N.F   barrier 3.17 ± 0.03 eV  (loss of hydrogen fluoride)

Start: C[C@@H]1O[C@H]1OBr.FC1([SiH3])CC1
  CCC(OBr)O[SiH2]C1(F)CC1   barrier 2.07 ± 0.04 eV